Calculated reactions, lowest barriers found (gas phase, no zero-point energy; relative to separate molecules; products apart, ions in contact; closed-shell steps only; machine-learned potential)

reaction, barrier, reaction energy (eV)
O=C=C1NC(=O)C1=O>>O=C=C1C(=O)NC1=O,1.77 ± 0.02,-1.23 ± 0.02
O=C=C1NC(=O)C1=O>>O=C=NC(=C=O)C=O,2.43 ± 0.02,-0.88 ± 0.03
O=C=C1NC(=O)C1=O>>N=C1C(=O)C(=O)C1=O,2.44 ± 0.09,0.62 ± 0.09
O=C=C1NC(=O)C1=O>>O=C1NC2=C1OC2=O,2.67 ± 0.02,2.51 ± 0.02
O=C=C1NC(=O)C1=O>>O=C=C1N=C(O)C1=O,2.79 ± 0.02,0.54 ± 0.02
O=C=C1NC(=O)C1=O>>O=C=C=NC(O)=C=O,3.59 ± 0.09,1.83 ± 0.02
CC(F)(N=O)C1(Br)CC1>>CC(F)=C1CC1.O=NBr,1.71 ± 0.03,1.11 ± 0.03
CC(F)(N=O)C1(Br)CC1>>C=C(N=O)C1(Br)CC1.F,2.83 ± 0.03,0.75 ± 0.03
CC(F)(N=O)C1(Br)CC1>>BrC1=CC1.C/C(F)=N\O,2.84 ± 0.03,1.54 ± 0.03
CC(F)(N=O)C1(Br)CC1>>Br.CC(F)(N=O)C1=CC1,3.08 ± 0.03,1.95 ± 0.03
CC(C)[C@@H]1CCN=N[C@H]1CO>>C=O.CC(C)C1C=NNCC1,1.98 ± 0.04,0.56 ± 0.03
CC(C)[C@@H]1CCN=N[C@H]1CO>>C=C1N=NCCC1C(C)C.O,2.85 ± 0.03,0.42 ± 0.03
CC(C)[C@@H]1CCN=N[C@H]1CO>>C=CC(C)C.C=N/N=C/CO,3.14 ± 0.09,1.37 ± 0.03
CC(C)[C@@H]1CCN=N[C@H]1CO>>CC(C)C1CCNN=C1CO,3.44 ± 0.03,-0.47 ± 0.03
CC(=C=S)CN.C[C@@H]1C[C@@]1(N)S>>C[C@H](CN)S[C@]1(N)C[C@H]1C.[C-]#[S+],2.88 ± 0.04,0.63 ± 0.04
NC(O)C#CS.O=C1CC2NP12>>N[C@@H](O)C(=C=S)[C@]1(O)C[C@@H]2NP21,0.42 ± 0.04,-1.47 ± 0.04
NC(O)C#CS.O=C1CC2NP12>>NC(O)C=C=S.O=C1CC2NP12,0.94 ± 0.04,-0.68 ± 0.04
CBNC.OCCC(=S)Br>>CNB(C)SC(Br)CCO,1.09 ± 0.03,-1.82 ± 0.03
CBNC.OCCC(=S)Br>>C.CNBOCCC(=S)Br,1.71 ± 0.03,-1.27 ± 0.03
CC/C=C(/N)CN(C)O>>CCCC(=[NH2+])CN(C)[O-],1.34 ± 0.03,1.23 ± 0.03
CC/C=C(/N)CN(C)O>>CC/C=C(N)\C=N\C.O,2.55 ± 0.03,-1.20 ± 0.03
CC/C=C(/N)CN(C)O>>C=NC/C(N)=C\CC.O,2.66 ± 0.03,-0.88 ± 0.03
CC/C=C(/N)CN(C)O>>C=C(N)C(CC)ONC,4.27 ± 0.09,0.12 ± 0.03
CC(=O)C=N.CC(O)(O)SS>>CC(=O)C=[NH2+].CC([O-])(O)SS,1.16 ± 0.04,1.01 ± 0.03
CC(=O)C=N.CC(O)(O)SS>>CC(=O)[C@@H](N)O[C@](C)(O)SS,1.41 ± 0.04,-0.65 ± 0.03
CC(=O)C=N.CC(O)(O)SS>>C/C(O)=C/NCC(O)(O)SS,2.78 ± 0.09,-0.25 ± 0.03